Lowest calculated barriers found (gas phase, electronic energies; products apart, ions in contact; closed-shell steps only; ±0.6 kcal/mol)

reaction, barrier, reaction energy (kcal/mol)
CCOC(CC)(CC)C(C)Br>>C/C=C(\CC)C(C)Br.CCO,66.1,12.7
CCOC(CC)(CC)C(C)Br>>C/C=C(/CC)C(C)Br.CCO,67.0,13.5
CCOC(CC)(CC)C(C)Br>>C=C.CCC(O)(CC)C(C)Br,69.5,15.5
CCOC(CC)(CC)C(C)Br>>C/C=C(/OCC)C(C)Br.CC,118.5,16.5
CC(S)/N=C(\Cl)CCO>>C=C(Cl)NC(C)S.C=O,39.4,30.3
CC(S)/N=C(\Cl)CCO>>CC([S-])/[NH+]=C(\Cl)CCO,39.9,24.7
CC(S)/N=C(\Cl)CCO>>CC(S)/N=C1/CCO1.Cl,40.2,21.1
CC(S)/N=C(\Cl)CCO>>CC1N=C(CCO)[SH+]1.[Cl-],56.2,49.4
CC(S)/N=C(\Cl)CCO>>C=C/C(Cl)=N/C(C)S.O,61.4,13.1
CC(S)/N=C(\Cl)CCO>>C/C=N\C(S)(Cl)CCO,62.6,13.6
CC(S)/N=C(\Cl)CCO>>CC(S)N/C(Cl)=C\CO,74.3,13.2